Computed reactions and their energies (gas phase, electronic energies; reactants and products apart; closed-shell steps only; from a machine-learned potential)

From CCOC(O)Cl.CN(S)C=O
- CCSN(C)C=O.OC(O)Cl: ΔE -10.0 ± 0.8 kcal/mol
- C[C@@H](O[C@H](O)Cl)[C@H](O)N(C)S: ΔE -0.7 ± 0.8 kcal/mol
- CN(S)[C@@H](O)CCO[C@H](O)Cl: ΔE 3.7 ± 0.8 kcal/mol

From CN.[SiH3]C1C=CCC1
- CN[SiH2]C1C=CCC1.[H][H]: ΔE -7.4 ± 0.6 kcal/mol
- CN[C@@H]1CC[C@H]([SiH3])C1: ΔE -16.9 ± 0.6 kcal/mol
- C.N[SiH2]C1C=CCC1: ΔE -34.4 ± 0.6 kcal/mol
- NC[C@@H]1CCC[C@H]1[SiH3]: ΔE -22.9 ± 0.6 kcal/mol

From O=COO.SC1C=CCC1
- O=CO.O=[SH]C1C=CCC1: ΔE -41.4 ± 0.7 kcal/mol
- O=CO[C@@H]1CC[C@H](S)[C@@H]1O: ΔE -76.0 ± 0.7 kcal/mol
- OO[C@@H](O)[C@@H]1C=CC[C@H]1S: ΔE -5.5 ± 0.7 kcal/mol
- OO[C@@H](O)[C@@H]1C=C(S)CC1: ΔE -7.5 ± 0.7 kcal/mol

From CC(N)(O)S/C=C/O
- CC(N)=O.O/C=C/S: ΔE -2.1 ± 0.6 kcal/mol
- CC(N)=O.OCC=S: ΔE -1.5 ± 0.6 kcal/mol
- CC(=N)O.O/C=C/S: ΔE 8.5 ± 0.6 kcal/mol
- CC(=N)O.OCC=S: ΔE 9.0 ± 0.6 kcal/mol
- CC(=O)S/C=C/O.N: ΔE 0.7 ± 0.6 kcal/mol
- CC(=N)S/C=C/O.O: ΔE 7.1 ± 0.6 kcal/mol

From O=CC1C=CCC1.O=[O+][O-]
- O=C[C@@H]1CC[C@@H]2OOO[C@H]12: ΔE -58.6 ± 0.4 kcal/mol
- O=C[C@@H]1CC[C@H]2OOO[C@@H]12: ΔE -60.3 ± 0.4 kcal/mol

From O[C@@]12N=NC[C@@H](N1)[SiH2]O2
- O=C1N=NCC([SiH2]O)N1: ΔE -10.6 ± 0.6 kcal/mol
- N=NCC1NC(=O)O[SiH2]1: ΔE -18.0 ± 0.6 kcal/mol
- O[SiH2]C1CN=NC(O)=N1: ΔE -4.0 ± 0.6 kcal/mol
- O=[SiH]C1CNN=C(O)N1: ΔE 5.7 ± 0.6 kcal/mol
- NC1CN=NC(=O)O[SiH2]1: ΔE 0.4 ± 0.7 kcal/mol
- NC1C=NN=C(O)O[SiH2]1: ΔE -4.5 ± 0.6 kcal/mol

From COC(C)OO/C=C\N
- COC(C)O.N=CC=O: ΔE -49.9 ± 0.6 kcal/mol

From C=P(C)(C)C.FCC1C=CCC1
- CP1(C)(C)CC2CCC(CF)C21: ΔE -8.0 ± 0.8 kcal/mol
- CP(C)(C)(C)C1=CC(CF)CC1: ΔE 3.0 ± 0.8 kcal/mol